Addition: 6 computed examples (gas phase, electronic energies; relative to separate molecules; closed-shell steps only; from a machine-learned potential, ±0.8 kcal/mol)

barrier in kcal/mol
- C/N=C\CN.CC(=C=S)CN → C=N[C@H](CN)[C@@](C)(C=S)CN: 40
- CN1CCC1=S.ClCC1=CNC1 → CN1CC[C-]1[SH+]N1C=C(CCl)C1: 66
- C=C=NC1C=C1.FCC1=NC1Br → C=C=N[C@H]1C[C@H]1N1/C(=C/F)[C@@H]1Br: 26
- N=C(N)C=O.N=C1CC1(N)O → N=C(N)[C@H](O)O[C@]1(N)CC1=N: 33
- N#CC1N=C1F.N/N=C\O → N#C[C@H]1N[C@@]1(F)O/C=N\N: 42
- C#CSCPO.O=C=C1CS1 → C#CSCPOC(=O)C1CS1: 26